Calculated barriers (gas phase, no zero-point energy; from a machine-learned potential, ±3 kJ/mol)

{
 "reactant": "C/C(N)=C1/CCN2C=C12",
 "reactions_kj_mol": [
  {
   "product": "C/C(N)=C1\\C=C=NCC1",
   "barrier": 169
  },
  {
   "product": "C/C(N)=C1/CC=[N+]2C[C-]12",
   "barrier": 180,
   "type": "hydrogen shift"
  }
 ]
}